Easiest reactions found, calculated (gas phase, no zero-point energy; from a machine-learned potential, ±0.6 kcal/mol)

**O=C[C@@H](Cl)[C@@]1(O)CO1**
  O=CC(Cl)C(=O)CO   Ea = 42.1 kcal/mol; energy change -16.2 kcal/mol
  O=COC/C(O)=C\Cl   Ea = 45.1 kcal/mol; energy change -21.1 kcal/mol
  O=C/C(Cl)=C(/O)CO   Ea = 49.9 kcal/mol; energy change -15.1 kcal/mol
  COC(=O)C(Cl)C=O   Ea = 69.0 kcal/mol; energy change -25.1 kcal/mol
  O=C(O)CO/C=C\Cl   Ea = 70.1 kcal/mol; energy change -18.6 kcal/mol